Calculated reactions, lowest barriers found (electronic energies, gas phase; reactants and products apart)

product, reaction energy, barrier (kJ/mol)

Reactions of C[BH-]1[S+]=C1C
C[BH-](C)C#[S+]	70 ± 1	104 ± 2
CB1SC1C	-87 ± 2	112 ± 2  ([1,2] hydrogen shift)
CC1(C)BS1	-44 ± 2	141 ± 1  ([1,2] shift of a group)
C=[BH-]C(C)=[SH+]	119 ± 2	179 ± 2
BC.C=C=S	172 ± 1	197 ± 2
C[B-]1=C(C)[SH+]1	45 ± 2	213 ± 9  ([1,3] hydrogen shift)
C=C(S)BC	10 ± 1	247 ± 2

Reactions of CC(=O)C1CO1.[SiH4]
C[C@@H](O[SiH3])[C@@H]1CO1	-159 ± 2	158 ± 2  (addition)
C=CC(C)=O.O[SiH3]	-215 ± 2	227 ± 3
CC(=O)CCO[SiH3]	-272 ± 2	238 ± 2
CC(=O)C(C)O[SiH3]	-278 ± 2	238 ± 3